Loss of hydrogen bromide, calculated reaction energy (gas phase, no zero-point energy; products apart; closed-shell steps only; from a machine-learned potential, ±2 kJ/mol)

(reaction energy; kJ/mol)
- CC(C)[C@]1(Br)C[C@H]1F → Br.CC(C)C1=CC1F: 136
- CC(F)CC(=N)Br → Br.CC(F)C=C=N: 127
- CC1=C(Br)NCO1 → Br.Cc1cnco1: -52
- C/C=C(Br)/C(C=O)=N\C → Br.C=NC(=C=CC)C=O: 132
- OC1CC(=S)N=C1Br → Br.[C-]#[N+]C(=S)CC=O: 152
- C=C[C@H](C)[C@H](CC)[C@@H](C)Br → Br.C=CC(C)/C(=C/C)CC: 73